Computed reactions, easiest found (electronic energies, gas phase; products apart; closed-shell steps only; from a machine-learned potential)

reaction, barrier, reaction energy (kJ/mol)
CCCCC(F)N=C=S >> CCC/C=C/F.N#CS  209 ± 3  135 ± 3
CCCCC(F)N=C=S >> CCC/C=C\F.N#CS  209 ± 3  133 ± 3
CCCCC(F)N=C=S >> CCC/C=C/N=C=S.F  262 ± 3  53 ± 3
CCCCC(F)N=C=S >> C=CCC.F/C=N/C=S  285 ± 3  175 ± 3
CCCCC(F)N=C=S >> CCC/C=C/F.N=C=S  290 ± 3  100 ± 3
CCCCC(F)N=C=S >> CC[C@@H]1C[C@@H](F)N=C1S  310 ± 3  -9 ± 3
CCCCC(F)N=C=S >> C[C@@H]1CC[C@H](F)N=C1S  334 ± 3  -14 ± 3
CCCCC(F)N=C=S >> C[C@@H]1CC[C@H](F)N1C=S  363 ± 3  -34 ± 3
C=N/C(Cl)=C1\NO1 >> O=C1NCN=C1Cl  68 ± 9  -401 ± 2
C=COCC(=C)c1ccc(OC)cc1 >> C=C(CCC=O)c1ccc(OC)cc1  131 ± 2  -73 ± 2
C#CN(SN)P1CC1C >> C=C=NP1CC1C.N=S  146 ± 3  79 ± 9
C#CN(SN)P1CC1C >> C=C=NSN.CC1C=P1  204 ± 3  117 ± 3
C=C(CO/C=C/CC)C(N)=O >> C=C(CC(C=O)CC)C(N)=O  146 ± 3  -68 ± 3
CC1=CCOCC1O >> C=C/C(C)=C/O.C=O  218 ± 2  116 ± 2
CC1=CCOCC1O >> C=C[C@@H](C)[C@H](O)C=O  304 ± 1  14 ± 1
CC1=CCOCC1O >> CC1=CCOC=C1.O  315 ± 1  36 ± 1
CC1=CCOCC1O >> C=C(O)/C(C)=C\CO  338 ± 1  41 ± 1
CC1=CCOCC1O >> C/C=C/COCC=O  380 ± 1  69 ± 1
CC1=CCOCC1O >> COC/C=C(/C)C=O  408 ± 1  56 ± 1
CO/C=C1/OC(C)=C1C=N >> COC=C=C(C=N)C(C)=O  140 ± 3  -52 ± 3
CO/C=C1/OC(C)=C1C=N >> CC1=C(C=N)C2(COC2)O1  330 ± 9  -6 ± 3
C=CC1C=COC1 >> C=C[C@@H]1C[C@@H]1C=O  238 ± 1  14 ± 1
C=CC1C=COC1 >> C=C/C(C)=C/C=O  271 ± 1  -34 ± 1
C=CC1C=COC1 >> C1O[C@@H]2C[C@@H]3[C@H]1[C@@H]32  287 ± 1  57 ± 1
C=CC1C=COC1 >> C#C.C1=CCOC1  333 ± 2  178 ± 1
C=CC1C=COC1 >> C=C[C-]1C=C[OH+]C1  337 ± 1  284 ± 1